Computed barriers and reaction energies (gas phase, electronic energies; products apart)

N/C=[C:1](\[SH:2])[O:3]CSN → NC=[C:1]=[S:2].NSC[OH:3] (fragmentation): broken C1–O3, S2–H4; formed O3–H4; barrier 39.4 ± 0.6 kcal/mol   ΔE 22.3 ± 0.6 kcal/mol

N/C=C(\S)O[CH2:1][S:2][NH2:3] → N/C=C(\S)O[CH:1]=[S:2].[NH3:3] (loss of ammonia): broken C1–H4, S2–N3; formed N3–H4; barrier 58.3 ± 0.6 kcal/mol   ΔE -3.5 ± 0.6 kcal/mol

CC#C[C:1]1(C)S[CH2:2]1 → CC#C[C-:1](C)[S+]=[CH2:2] (ring opening): broken C1–C2; barrier 49.9 ± 0.5 kcal/mol   ΔE 30.3 ± 0.5 kcal/mol

CC#C[C:1]1([CH3:2])C[S:3]1 → CC#C[C:1](C[SH:3])=[CH2:2] (rearrangement): broken C1–S3, C2–H4; formed S3–H4; barrier 53.7 ± 2.1 kcal/mol   ΔE 2.0 ± 0.5 kcal/mol

C[C:2]1(C#C[CH3:1])C[S:3]1 → C[C:2](=C=C=[CH2:1])C[SH:3] (rearrangement): broken C1–H4, C2–S3; formed S3–H4; barrier 54.9 ± 0.5 kcal/mol   ΔE 11.4 ± 0.5 kcal/mol